Isomers, calculated energies in kJ/mol (gas phase, no zero-point energy; best shapes found; from a machine-learned potential, ±2 kJ/mol)

C[C@H]1S[C@@](N)(F)CC1(C)C  0
CC(S)C(C)(C)CC(=N)F  49
CC(C)C(C)(S)CC(=N)F  51
CC(S)C(C)(C)/C=C(/N)F  93

CC1SNCC1=O  0
CC1=C(O)CNS1  47
CNSC(C)=C=O  78
CC1=S=NCC1O  121